Computed reactions, easiest found (gas phase, no zero-point energy; relative to separate molecules; ±0.8 kcal/mol)

product, reaction energy, barrier (kcal/mol)

C=CO.CN(C)/C=C/S(C)(=O)=O
CN(C)C1C=S(C)(=O)OC(O)C1	19.8	43.9  ([4+2] cycloaddition)
C=C(O)C(C=S(C)(=O)O)N(C)C	26.0	70.0  (addition)
C=COS(C)(=O)=CC(O)N(C)C	39.1	82.1
CN1CC1=C=O.O=C(CO)NO
CN1CC1C(=O)O/N=C(\O)CO	-49.1	14.0
CN1C/C1=C(\O)OCC(=O)NO	-16.5	33.5  (addition)
C#[N+][O-].C=C(C)C=C=O
CC1(C=C=O)CC=NO1	-43.1	12.7  ([3+2] cycloaddition)
N/C(O)=C1/C[SiH2][C@H](N)[C@H](O)O1
N[C@@H](O)C(=O)C[SiH2][C@H](N)C=O	-5.1	33.5
N/C(O)=C(\O)C[SiH2]C(N)C=O	3.5	45.8
C=C(O[C@@H](O)[C@@H](N)[SiH3])C(N)=O	2.8	59.1